Computed activation energies (gas phase, electronic energies; ±3 kJ/mol)

reactant: C=CC(O/C=C/CCl)N(C)C
product: C/C=C\N(C)C.O=C=CCCl
barrier: 168 kJ/mol

reactant: C=CC(O/C=C/CCl)N(C)C
product: C=C=CN(C)C.O=CCCCl
barrier: 186 kJ/mol

reactant: C=CC(O/C=C/CCl)N(C)C
product: C/C=C/O/C=C/CCl.C=NC
barrier: 248 kJ/mol